Calculated reaction path (gas phase, electronic energies; ±0.6 kcal/mol)

C=C(OC)/C(=C\P)C(=O)F → CO/C(C)=C(/C=P)C(=O)F ([1,5] hydrogen shift)

18
reactant, positions in Å
C -1.16 -0.73 -0.89
C -0.23 0.10 -0.40
O 0.74 0.73 -1.11
C 0.67 0.58 -2.52
C -0.13 0.44 1.03
C 0.05 -0.47 2.01
P 0.12 -2.27 1.84
C -0.24 1.86 1.45
O -0.03 2.32 2.52
F -0.67 2.64 0.44
H -1.89 -1.15 -0.21
H -1.23 -0.98 -1.93
H 1.48 1.19 -2.92
H -0.29 0.93 -2.90
H 0.82 -0.46 -2.80
H 0.07 -0.09 3.02
H 0.86 -2.34 0.64
H 1.21 -2.45 2.71

18
transition state, 24.4 kcal/mol above the reactant
C -0.67 -1.11 -0.73
C -0.17 0.13 -0.34
O 0.55 0.93 -1.15
C 0.49 0.71 -2.55
C -0.14 0.49 1.04
C -0.07 -0.48 2.02
P -0.31 -2.21 1.85
C 0.09 1.88 1.48
O 0.50 2.25 2.53
F -0.31 2.79 0.57
H -1.62 -1.40 -0.29
H -0.53 -1.45 -1.75
H 0.96 1.57 -3.01
H -0.55 0.62 -2.87
H 1.03 -0.20 -2.82
H 0.20 -0.11 3.00
H -0.01 -1.99 0.23
H 0.71 -2.58 2.77

18
product, 0.4 kcal/mol relative to the reactant
C -0.41 -1.26 -0.78
C -0.01 0.10 -0.32
O 0.23 1.07 -1.22
C 0.07 0.83 -2.61
C 0.15 0.39 1.01
C 0.04 -0.58 2.08
P -0.42 -2.21 2.11
C 0.55 1.73 1.49
O 1.08 1.98 2.52
F 0.22 2.74 0.66
H -1.36 -1.54 -0.32
H -0.50 -1.34 -1.85
H 0.32 1.77 -3.09
H -0.95 0.56 -2.85
H 0.76 0.06 -2.96
H 0.31 -0.14 3.03
H 0.32 -1.99 -0.43
H -0.24 -2.34 3.51

Bond lengths, start to saddle to product (Å; atoms in order): P7–H17 1.41, 1.66, 2.66; C1–H17 3.01, 1.46, 1.09


COc1ccc(C2COOC2)cc1 → C=O.COc1ccc(CC=O)cc1 (loss of formaldehyde)

25
reactant, positions in Å
C -0.82 1.36 -2.64
O -0.02 2.17 -3.49
O 1.25 2.15 -2.77
C 1.46 0.76 -2.60
C 0.08 0.18 -2.24
C -0.08 -0.23 -0.80
C -0.49 -1.52 -0.46
C -0.64 -1.90 0.86
C -0.38 -0.99 1.89
O -0.55 -1.46 3.15
C -0.26 -0.57 4.21
C 0.03 0.30 1.57
C 0.17 0.67 0.24
H -1.69 1.07 -3.23
H -1.14 1.93 -1.77
H 2.19 0.65 -1.80
H 1.84 0.32 -3.52
H -0.13 -0.68 -2.87
H -0.70 -2.23 -1.24
H -0.95 -2.90 1.13
H -0.93 0.30 4.19
H -0.44 -1.13 5.12
H 0.77 -0.23 4.18
H 0.24 1.03 2.35
H 0.49 1.68 0.00

25
transition state, 36.1 kcal/mol above the reactant
C -0.91 1.33 -2.76
O -0.38 2.44 -2.23
O 1.61 1.59 -2.56
C 1.45 0.37 -2.81
C -0.47 0.02 -2.19
C -0.37 -0.23 -0.76
C -0.59 -1.53 -0.28
C -0.49 -1.82 1.06
C -0.16 -0.81 1.97
O -0.09 -1.19 3.27
C 0.24 -0.19 4.22
C 0.07 0.49 1.51
C -0.02 0.77 0.16
H -0.91 1.29 -3.85
H -1.97 1.33 -2.43
H 1.82 -0.38 -2.11
H 1.30 0.04 -3.85
H -0.79 -0.84 -2.77
H -0.85 -2.32 -0.98
H -0.66 -2.82 1.44
H -0.50 0.61 4.22
H 0.24 -0.68 5.18
H 1.23 0.23 4.02
H 0.34 1.28 2.20
H 0.18 1.77 -0.21

25
product, -40.1 kcal/mol relative to the reactant
C -0.84 0.86 -3.25
O 0.34 1.00 -3.04
O 3.62 0.51 -0.47
C 2.56 0.26 -0.99
C -1.83 0.27 -2.27
C -1.24 -0.06 -0.93
C -0.79 -1.35 -0.65
C -0.20 -1.65 0.57
C -0.05 -0.66 1.54
O 0.54 -1.04 2.70
C 0.82 -0.02 3.64
C -0.51 0.63 1.28
C -1.10 0.91 0.05
H -1.28 1.17 -4.22
H -2.65 0.99 -2.18
H 1.60 0.53 -0.53
H 2.50 -0.25 -1.96
H -2.26 -0.61 -2.75
H -0.89 -2.13 -1.39
H 0.16 -2.64 0.79
H -0.10 0.43 4.01
H 1.33 -0.51 4.46
H 1.46 0.74 3.21
H -0.42 1.42 2.01
H -1.44 1.92 -0.15

Bond lengths, start to saddle to product (Å; atoms in order): C1–H15 1.09, 1.11, 2.11; O2–O3 1.46, 2.19, 4.20; C4–C5 1.54, 2.04, 4.57; C5–H15 2.18, 2.01, 1.09